Easiest reactions found, calculated (gas phase, electronic energies; reactants and products apart; ±0.6 kcal/mol)

Start: O=C(F)ONCO
- N=CO.O=C(O)F: barrier 38.1 kcal/mol; reaction energy -35.7 kcal/mol
- NC=O.O=C(O)F: barrier 39.2 kcal/mol; reaction energy -46.5 kcal/mol
- OC1(F)OCNO1: barrier 45.7 kcal/mol; reaction energy 2.8 kcal/mol
- C=O.NOC(=O)F: barrier 50.8 kcal/mol; reaction energy 20.0 kcal/mol  (loss of formaldehyde)
- F.N=CO.O=C=O: barrier 53.1 kcal/mol; reaction energy -46.3 kcal/mol
- C=NOC(=O)F.O: barrier 56.7 kcal/mol; reaction energy 8.0 kcal/mol  (loss of water)


Start: C/N=C1/[C@H]2C[C@@H]12.C=CC(S)(S)Br
- C=CC(S)(Br)S/C(=N\C)C1CC1: barrier 31.4 kcal/mol; reaction energy -48.1 kcal/mol
- C=N[C@@]1(CCC(S)(S)Br)[C@@H]2C[C@@H]21: barrier 33.9 kcal/mol; reaction energy -26.1 kcal/mol  (addition)
- C=N[C@@]1([C@H](C)C(S)(S)Br)[C@@H]2C[C@@H]21: barrier 34.0 kcal/mol; reaction energy -26.3 kcal/mol  (addition)


Start: CC(Cl)/C(O)=C\C=C=N
- C/C=C(O)\C=C/C(=N)Cl: barrier 30.9 kcal/mol; reaction energy -7.5 kcal/mol  ([1,5] shift of a group)
- C[C@@H](Cl)[C@@H](O)/C=C/C#N: barrier 74.2 kcal/mol; reaction energy -22.4 kcal/mol  ([1,5] hydrogen shift)
- C[C@@H](Cl)[C@H](O)/C=C/C#N: barrier 77.7 kcal/mol; reaction energy -23.1 kcal/mol  ([1,5] hydrogen shift)